Computed reactions, easiest found (gas phase, no zero-point energy; products apart, ions in contact; closed-shell steps only)

From C[C@H]1SCNC[C@@H]1Cl
- C[C@H](Cl)[C@H]1CNCS1: ΔE = 7 ± 2 kJ/mol, barrier 184 ± 2 kJ/mol
- C=NC[C@H](Cl)[C@@H](C)S: ΔE = 78 ± 2 kJ/mol, barrier 219 ± 2 kJ/mol
- CC1=CCNCS1.Cl: ΔE = 74 ± 2 kJ/mol, barrier 242 ± 2 kJ/mol
- CCC(Cl)CNC=S: ΔE = 2 ± 2 kJ/mol, barrier 325 ± 9 kJ/mol
- C=NCSC(C)CCl: ΔE = 88 ± 2 kJ/mol, barrier 465 ± 2 kJ/mol

From CCc1ccc(C(C)=O)[nH]1
- CCC1C=CC(C(C)=O)=N1: ΔE = 88 ± 3 kJ/mol, barrier 220 ± 3 kJ/mol
- CCC1=NC(C(C)=O)C=C1: ΔE = 88 ± 3 kJ/mol, barrier 227 ± 3 kJ/mol
- C/C=C1/C=CC(C(C)=O)N1: ΔE = 112 ± 3 kJ/mol, barrier 404 ± 3 kJ/mol
- CCC=C=CC(=N)C(C)=O: ΔE = 211 ± 3 kJ/mol, barrier 486 ± 3 kJ/mol

From N[C@H]1CC[C@@H]1O
- C=C.N/C=C/O: ΔE = 104 ± 2 kJ/mol, barrier 269 ± 9 kJ/mol
- NCCCC=O: ΔE = -45 ± 2 kJ/mol, barrier 318 ± 2 kJ/mol
- CCC(N)C=O: ΔE = -51 ± 2 kJ/mol, barrier 320 ± 2 kJ/mol
- NC1=CCC1.O: ΔE = 54 ± 2 kJ/mol, barrier 321 ± 2 kJ/mol
- NC1C=CC1.O: ΔE = 83 ± 2 kJ/mol, barrier 324 ± 2 kJ/mol
- N.OC1C=CC1: ΔE = 93 ± 2 kJ/mol, barrier 324 ± 2 kJ/mol
- CCC(O)C=N: ΔE = -41 ± 2 kJ/mol, barrier 370 ± 2 kJ/mol
- N=CCCCO: ΔE = -27 ± 2 kJ/mol, barrier 375 ± 2 kJ/mol

From C1=C2NCCC(C1)CO2
- C=CCCNC(=O)C=C: ΔE = -124 ± 3 kJ/mol, barrier 139 ± 3 kJ/mol
- OCC1CC=C=NCC1: ΔE = 6 ± 3 kJ/mol, barrier 246 ± 3 kJ/mol
- C1CN2[C@H]3C[C@@H]1CO[C@H]32: ΔE = -59 ± 3 kJ/mol, barrier 372 ± 9 kJ/mol
- C=NC1=CCC(C)CO1: ΔE = -96 ± 3 kJ/mol, barrier 455 ± 3 kJ/mol

From C=CC/C=C(O)/N=N\C
- C=CCC/C(O)=N\N=C: ΔE = -107 ± 3 kJ/mol, barrier 123 ± 3 kJ/mol
- C/N=N\C1=CCC(C)O1: ΔE = -48 ± 3 kJ/mol, barrier 187 ± 3 kJ/mol
- CN1C[C@H]2C[C@@H]2C(O)=N1: ΔE = 42 ± 3 kJ/mol, barrier 205 ± 3 kJ/mol
- C=CCC=C=NN=C.O: ΔE = 60 ± 3 kJ/mol, barrier 267 ± 3 kJ/mol

From CNC/C(C)=C(/C)[SiH2]C(C)S
- CNC[C@]1(C)S[C@@H](C)[SiH2][C@@H]1C: ΔE = -67 ± 3 kJ/mol, barrier 244 ± 9 kJ/mol
- CNC[C@]1(C)S[C@H](C)[SiH2][C@@H]1C: ΔE = -53 ± 3 kJ/mol, barrier 252 ± 3 kJ/mol
- CC=S.CNC/C(C)=C(/C)[SiH3]: ΔE = 121 ± 3 kJ/mol, barrier 323 ± 3 kJ/mol
- C=C(C)C(=C)[SiH2]C(C)S.CN: ΔE = 69 ± 3 kJ/mol, barrier 332 ± 3 kJ/mol
- CN[SiH2]/C(C)=C(/C)CC(C)S: ΔE = -70 ± 3 kJ/mol, barrier 367 ± 9 kJ/mol

From COCC(C=[N+](C)C)C(N)=O
- C=O.CO/C(N)=C\C=[N+](C)C: ΔE = 33 ± 3 kJ/mol, barrier 340 ± 3 kJ/mol

From N#CCc1ccc(O)[nH]1
- N#CCC1C=CC(O)=N1: ΔE = 4 ± 3 kJ/mol, barrier 191 ± 3 kJ/mol
- N#CCC1=NC(O)C=C1: ΔE = 61 ± 3 kJ/mol, barrier 217 ± 3 kJ/mol
- N#CCC1=CCC(=O)N1: ΔE = -32 ± 3 kJ/mol, barrier 269 ± 3 kJ/mol
- N#CC/C(N)=C/C=C=O: ΔE = 88 ± 3 kJ/mol, barrier 270 ± 3 kJ/mol
- N#CCc1cc[c-]([OH2+])n1: ΔE = 255 ± 3 kJ/mol, barrier 285 ± 3 kJ/mol
- N#C/C=C1/C=CC(O)N1: ΔE = 31 ± 3 kJ/mol, barrier 357 ± 3 kJ/mol
- N#CCC1C=CC(=O)N1: ΔE = -34 ± 3 kJ/mol, barrier 401 ± 3 kJ/mol